[R]NC(=O)NCl ([1,3] hydrogen shift): calculated barriers for 5 substituents R (gas phase, electronic energies; closed-shell steps only; lowest routes found)

R = trimethylsilyl: C[Si](C)(C)NC(=O)NCl → C[Si](C)(C)/N=C(/O)NCl

R,barrier / kcal/mol,reaction energy / kcal/mol
4-methylphenyl,44.6 ± 0.8,12.3 ± 0.8
acetoxy,46.3 ± 0.6,12.6 ± 0.6
trimethylsilyl,50.7 ± 0.6,19.9 ± 0.6
H,52.1 ± 0.3,18.3 ± 0.3
methoxymethyl,54.3 ± 0.6,18.6 ± 0.6